[1,3] shift of a group, calculated (gas phase, no zero-point energy; closed-shell steps only; machine-learned potential)

reaction energy in kcal/mol
CC(C)(C)C[CH+]CCO | C[C+](C)CC(C)CCO | -12.3 ± 0.4
CC(=O)SCO | CC(=S)OCO | +7.2 ± 0.4
CSC(=O)C[N+](=O)[O-] | C=[N+]([O-])OC(=O)SC | +12.8 ± 0.6
CC1=NO[C@@H](C)[C@H]1C | C[C@@H]1[C@H](C)[C@]1(C)N=O | +33.9 ± 0.6
C#C[C@@]1(N=O)C[C@H]1N | C#CC1=NOC(N)C1 | -37.4 ± 0.6
CSC(=O)CS(C)(=O)=O | C=S(C)(=O)OC(=O)SC | +43.5 ± 0.6
CSC(=O)CC#N | COC(=S)CC#N | +13.7 ± 0.5
CSC(=O)CCF | COC(=S)CCF | +13.8 ± 0.5
C#CCCSC(=O)C[N+](=O)[O-] | C#CCCSC(=O)O[N+](=C)[O-] | +12.7 ± 0.8
CC1=CCOC1N | CC1=COCC1N | +5.0 ± 0.5
CC(=O)SCCN | CC(=S)OCCN | +12.4 ± 0.5
C[Si](C)(C)CC(=O)SCS | C[Si](C)(C)CC(=S)OCS | +13.0 ± 0.7
CCC(=O)SC | CCC(=S)OC | +13.9 ± 0.4
O=C=NC(O)(F)CO | O=C(F)/N=C(/O)CO | +0.6 ± 0.6
C/C(F)=C(\C(=O)F)P(C)C | CC(F)=C=C(F)OP(C)C | +31.6 ± 0.7